Lowest calculated barriers found (gas phase, no zero-point energy; products apart; closed-shell steps only; machine-learned potential)

# CO[C@@]1(C)N[C@@H](C)O1

| product | reaction energy (kcal/mol) | barrier (kcal/mol) |
|---|---|---|
| CC=O.COC(C)=N | 0 ± 1 | 39 ± 1 |
| CC=N.COC(C)=O | -9 ± 1 | 40 ± 1 |

# CNCC(=S)N[C]C1=CC1

| product | reaction energy (kcal/mol) | barrier (kcal/mol) |
|---|---|---|
| CC=C=C=NC(=S)CNC | -43 ± 1 | 42 ± 1 |
| CNCC(=S)N=C=C1CC1 | -39 ± 1 | 45 ± 1 |
| C=CC#C/N=C(/S)CNC | -47 ± 1 | 47 ± 1 |

# CCN(C)C(=S)OCNC

| product | reaction energy (kcal/mol) | barrier (kcal/mol) |
|---|---|---|
| CCN(C)C=S.CNC=O | -2 ± 1 | 72 ± 1 |
| CCN=C=S.CNCOC | 21 ± 1 | 86 ± 1 |

# C=C/C=C/C(C)O

| product | reaction energy (kcal/mol) | barrier (kcal/mol) |
|---|---|---|
| C[C@@H](O)[C@H]1C=CC1 | 11 ± 1 | 47 ± 1 |
| C=C/C=C/C=C.O | 10 ± 1 | 72 ± 1 |
| C=CC=C.CC=O | 16 ± 1 | 74 ± 2 |
| C/C=C\[C@@H]1C[C@@H]1O | 12 ± 1 | 75 ± 1 |
| C=C[C@H]1C[C@@H](O)C1 | 8 ± 1 | 80 ± 2 |
| C.C=C/C=C/C=O | 10 ± 1 | 92 ± 1 |
| C/C=C/C=C/CO | 1 ± 1 | 94 ± 1 |

# O=N/C(Cl)=C1\CNCC(=O)C1

| product | reaction energy (kcal/mol) | barrier (kcal/mol) |
|---|---|---|
| O=C1CNC=C(/C(Cl)=N\O)C1 | -20 ± 1 | 23 ± 1 |
| O=C1CN2CC2(/C(Cl)=N\O)C1 | -2 ± 1 | 29 ± 1 |

# NC1=NCNOC1

| product | reaction energy (kcal/mol) | barrier (kcal/mol) |
|---|---|---|
| N=C1CONCN1 | 3 ± 1 | 49 ± 1 |
| N=C/N=C(/N)CO | -36 ± 1 | 62 ± 2 |
| NC/N=C(/N)C=O | -29 ± 1 | 62 ± 2 |
| C=C(N)NCN=O | 23 ± 1 | 63 ± 1 |
| NC1=NC(N)OC1 | -42 ± 1 | 64 ± 1 |
| C=NOCC(=N)N | 4 ± 1 | 67 ± 1 |